Easiest calculated reactions found for O=C(O)CBr, by partner (electronic energies, gas phase; relative to separate molecules; machine-learned potential, ±3 kJ/mol)

| partner | products | barrier (kJ/mol) | reaction energy (kJ/mol) |
|---|---|---|---|
| 2-methoxybutadiene | C=CC(C)(OC)OC(=O)CBr | 84 | -46 |
| vinyl alcohol | O=CCC(O)(O)CBr | 93 | -44 |
| hydrogen cyanide | N=COC(=O)CBr | 96 | -14 |
| 1,3-butadiene | C=CC(C)OC(=O)CBr | 138 | -61 |
| furan | O=C(CBr)OC1C=COC1 | 150 | 4 |